Calculated reactions (gas phase, electronic energies; relative to separate molecules; ±2 kcal/mol)

C(N1[C@H]2O[C@H]21)[PH2:3].SCC[N:2]=[S:1] → SCC[NH:2][S:1][PH:3]CN1[C@H]2O[C@H]21 (addition): broken P3-H4; formed S1-P3, N2-H4; barrier 12.7 kcal/mol, ΔE = -50.7 kcal/mol